Computed reactions and their energies (electronic energies, gas phase; reactants and products apart; closed-shell steps only; from a machine-learned potential, ±0.8 kcal/mol)

From Sc1ccc(-c2ccc(Cl)cc2)o1

| product | reaction energy (kcal/mol) |
|---|---|
| O/C(=C\C=C=S)c1ccc(Cl)cc1 | 24.3 |

---

From CC(=O)OCP(C)C.CNC

| product | reaction energy (kcal/mol) |
|---|---|
| CC(=O)N(C)C.CP(C)CO | -2.1 |
| CN(C)C(C)(O)OCP(C)C | 0.0 |
| CNCC(C)=O.CP(C)CO | 10.7 |
| CNC(C)=O.COCP(C)C | 0.0 |
| CC(=O)OC(C)P(C)C.CN | -10.5 |
| CN(C)C.CP(C)COC=O | 9.4 |